Calculated reactions (gas phase, no zero-point energy; closed-shell steps only; ±0.03 eV)

CC[C@@](C)(O)[C@@H](C)/C=N/O
→ CC[C@@](C)(O)[C@@H](C)C#N.O: Ea = 2.65 eV
→ C=C(CC)C(C)/C=N/O.O: Ea = 2.99 eV
→ CCC(C)(O)/C(C)=C/NO: Ea = 3.17 eV
→ CC[C@@](C)(O)[C@@H](C)CN=O: Ea = 3.36 eV
→ CC/C=N/O.CCC(C)=O: Ea = 3.68 eV
→ C.CCC(=O)C(C)/C=N/O: Ea = 3.75 eV
→ CC.CC(=O)C(C)/C=N/O: Ea = 3.94 eV